Computed reactant, transition state and product (electronic energies, gas phase; ±0.6 kcal/mol)

CCO/C(Cl)=N\CCO → C=C.O=C(Cl)NCCO (loss of ethylene)

Start (Å)
C -2.4 -0.0 -1.9
C -2.4 0.2 -0.4
O -1.1 0.1 0.2
C -0.2 1.1 0.1
Cl -0.8 2.6 -0.4
N 1.0 0.9 0.3
C 1.4 -0.4 0.7
C 2.9 -0.3 1.0
O 3.4 -1.6 1.4
H -1.9 -1.0 -2.2
H -3.4 -0.0 -2.3
H -1.8 0.8 -2.4
H -3.0 -0.6 0.0
H -2.9 1.1 -0.2
H 0.9 -0.7 1.6
H 1.2 -1.1 -0.1
H 3.5 -0.0 0.2
H 3.1 0.4 1.8
H 3.1 -1.9 2.2

Saddle point (Å), 46.6 kcal/mol above the start
C -1.8 -0.2 -1.3
C -2.4 -0.1 -0.0
O -1.0 0.8 1.2
C -0.3 1.4 0.4
Cl -0.7 3.1 -0.0
N 0.5 0.8 -0.5
C 1.1 -0.5 -0.1
C 2.4 -0.2 0.5
O 3.1 -1.5 0.9
H -1.5 -1.2 -1.6
H -2.2 0.4 -2.1
H -0.7 0.3 -1.2
H -2.4 -1.0 0.7
H -3.1 0.7 0.2
H 0.4 -1.0 0.6
H 1.2 -1.1 -1.0
H 3.1 0.2 -0.2
H 2.3 0.4 1.4
H 2.6 -1.8 1.6

Product (Å), -7.5 kcal/mol from the start
C -2.4 -0.6 -1.3
C -2.8 -0.5 -0.1
O -0.4 1.2 1.6
C -0.2 1.6 0.4
Cl -0.9 3.1 -0.2
N 0.6 0.9 -0.5
C 1.2 -0.4 -0.2
C 2.5 -0.2 0.6
O 3.0 -1.5 0.9
H -2.1 -1.6 -1.7
H -2.5 0.2 -2.1
H 0.7 1.3 -1.4
H -2.7 -1.3 0.6
H -3.1 0.5 0.3
H 0.4 -0.9 0.4
H 1.3 -0.9 -1.1
H 3.2 0.3 0.0
H 2.3 0.3 1.5
H 2.5 -1.9 1.7

Changing bonds at start, saddle and product (Å; atoms numbered as listed): C1–H12 1.09, 1.27, 3.69; C2–O3 1.44, 2.11, 3.32; N6–H12 3.92, 1.46, 1.00


CCC(=O)N1BCN1 → C=[NH+]/[BH-]=N/C(=O)CC

Start (Å)
C -0.5 -2.6 0.2
C -0.7 -1.3 0.9
C 0.5 -0.4 0.8
O 1.6 -0.7 1.2
N 0.3 0.7 -0.0
B -0.7 1.5 -0.6
C 0.4 2.5 -1.0
N 1.4 1.6 -0.4
H -1.3 -3.3 0.3
H 0.5 -3.1 0.5
H -0.4 -2.5 -0.9
H -1.6 -0.8 0.6
H -0.8 -1.5 2.0
H -1.9 1.3 -0.7
H 0.6 2.8 -2.0
H 0.4 3.5 -0.4
H 1.9 1.9 0.4

Saddle point (Å), 34.5 kcal/mol above the start
C -1.0 -2.5 0.6
C -0.8 -1.1 1.3
C 0.5 -0.5 0.8
O 1.5 -1.1 0.8
N 0.3 0.8 0.4
B -0.0 1.2 -1.0
C 0.6 2.6 -1.1
N 1.6 1.6 -0.9
H -1.9 -3.0 0.9
H -0.1 -3.1 0.7
H -1.1 -2.3 -0.5
H -1.7 -0.5 1.1
H -0.7 -1.3 2.3
H -0.4 0.4 -1.8
H 0.6 2.9 -2.2
H 0.4 3.4 -0.4
H 2.1 1.8 -0.0

Product (Å), -19.9 kcal/mol from the start
C -1.1 -3.0 1.0
C -0.9 -1.5 0.9
C 0.4 -1.1 0.2
O 1.1 -2.0 -0.3
N 0.7 0.2 0.2
B 0.5 1.1 -0.8
C 1.0 3.6 -1.1
N 1.0 2.5 -0.4
H -2.0 -3.2 1.5
H -0.3 -3.5 1.5
H -1.1 -3.4 -0.0
H -1.7 -1.0 0.4
H -0.9 -1.0 1.9
H -0.0 1.1 -1.9
H 0.5 3.5 -2.1
H 1.4 4.5 -0.7
H 1.4 2.6 0.5

Bond lengths, start to saddle to product (Å; atoms in order): N5–N8 1.45, 1.96, 2.38; B6–C7 1.58, 1.60, 2.54; B6–N8 2.12, 1.65, 1.54